Easiest reactions found, calculated (gas phase, no zero-point energy; relative to separate molecules; products apart, ions in contact; closed-shell steps only; machine-learned potential)

**O/C=C\Cl.O=[O+][O-]**
- O[C@@H]1OOO[C@@H]1Cl: ΔE = -242 ± 2 kJ/mol   barrier 27 ± 2 kJ/mol
- O=CC(Cl)OOO: ΔE = -202 ± 2 kJ/mol   barrier 52 ± 9 kJ/mol
**C[C+](CO)c1ccc(F)cc1**
- CC(C=[OH+])c1ccc(F)cc1: ΔE = 2 ± 3 kJ/mol   barrier 71 ± 3 kJ/mol
- C=C(C[OH2+])c1ccc(F)cc1: ΔE = 58 ± 3 kJ/mol   barrier 133 ± 3 kJ/mol
- C/C(C=[OH+])=C1\C=CC(F)=CC1: ΔE = 27 ± 3 kJ/mol   barrier 172 ± 4 kJ/mol
- C/C(=C/[OH2+])c1ccc(F)cc1: ΔE = 62 ± 3 kJ/mol   barrier 234 ± 4 kJ/mol
**O/C=C\OC(F)(F)F**
- F.FC1(F)OC=CO1: ΔE = 25 ± 2 kJ/mol   barrier 243 ± 2 kJ/mol
- O/C=C\F.O=C(F)F: ΔE = 52 ± 2 kJ/mol   barrier 343 ± 3 kJ/mol
**CN1N=C[C@@H](O)[C@@H]1Br**
- Br.Cn1cc(O)cn1: ΔE = -11 ± 2 kJ/mol   barrier 89 ± 3 kJ/mol
**CN.O.O/C=C/CO**
- C=CCO.C=N.O.O: ΔE = 58 ± 2 kJ/mol   barrier 272 ± 2 kJ/mol
**CONC(=O)C(=S)C(C)CS**
- CO/[NH+]=C(\O)[C@@]1([S-])SC[C@H]1C: ΔE = 97 ± 3 kJ/mol   barrier 116 ± 3 kJ/mol
- CON/C(O)=C1\SSCC1C: ΔE = -3 ± 4 kJ/mol   barrier 131 ± 3 kJ/mol
- CONC(=O)[C@@H]1SSC[C@@H]1C: ΔE = -68 ± 3 kJ/mol   barrier 201 ± 3 kJ/mol
- CO/N=C(/O)C(=S)C(C)CS: ΔE = 33 ± 3 kJ/mol   barrier 202 ± 3 kJ/mol
- C=O.CC(CS)C(=S)C(=N)O: ΔE = -64 ± 3 kJ/mol   barrier 211 ± 3 kJ/mol
**CC(C)/C=C/O**
- CC(C)CC=O: ΔE = -38 ± 1 kJ/mol   barrier 257 ± 1 kJ/mol
- C#CC(C)C.O: ΔE = 108 ± 1 kJ/mol   barrier 346 ± 1 kJ/mol
- C[C@@H]1C[C@H]1CO: ΔE = 38 ± 1 kJ/mol   barrier 351 ± 8 kJ/mol
- CC(C)=CC=O.[H][H]: ΔE = 93 ± 1 kJ/mol   barrier 392 ± 1 kJ/mol
**CS(=O)(=O)/C=C/O.Cl**
- CS(=O)(=O)CC(O)Cl: ΔE = -83 ± 2 kJ/mol   barrier 139 ± 2 kJ/mol
- CS(=O)(=O)C(Cl)CO: ΔE = -53 ± 2 kJ/mol   barrier 231 ± 2 kJ/mol
**Cc1ccc(/C=C\O)cc1**
- CC1=CC/C(=C\C=O)C=C1: ΔE = 83 ± 2 kJ/mol   barrier 155 ± 2 kJ/mol
- Cc1ccc(CC=O)cc1: ΔE = -20 ± 2 kJ/mol   barrier 278 ± 2 kJ/mol
**CS(=O)/C=C/O.NN**
- CS(=O)/C=C/[O-].N[NH3+]: ΔE = -16 ± 2 kJ/mol   barrier 32 ± 2 kJ/mol
**O=C1N=C(O)C2OC2=N1**
- N#CO/C=C(/O)N=C=O: ΔE = -92 ± 3 kJ/mol   barrier 120 ± 3 kJ/mol
- O=C1N=C2OC2C(=O)N1: ΔE = -70 ± 3 kJ/mol   barrier 149 ± 3 kJ/mol
- O=C1N=C2N=C(O)C1O2: ΔE = 109 ± 3 kJ/mol   barrier 198 ± 3 kJ/mol
**COC(C(O)O)C(C)(C)O**
- COC(C=O)C(C)(C)O.O: ΔE = 49 ± 2 kJ/mol   barrier 189 ± 2 kJ/mol
- C=C(C)C(OC)C(O)O.O: ΔE = 71 ± 2 kJ/mol   barrier 309 ± 2 kJ/mol
- CO/C(=C/O)C(C)(C)O.O: ΔE = 90 ± 2 kJ/mol   barrier 330 ± 2 kJ/mol
- CC(C)(O)C=C(O)O.CO: ΔE = 51 ± 2 kJ/mol   barrier 335 ± 2 kJ/mol
- C.COC(C(C)=O)C(O)O: ΔE = 39 ± 2 kJ/mol   barrier 360 ± 2 kJ/mol
- COCC(C)(C)O.O=CO: ΔE = 6 ± 2 kJ/mol   barrier 370 ± 2 kJ/mol
- CC(C)=O.COCC(O)O: ΔE = 52 ± 2 kJ/mol   barrier 392 ± 2 kJ/mol